Isomers, calculated energies in kcal/mol (gas phase, electronic energies; best shapes found; machine-learned potential, ±0.6 kcal/mol)

| isomer | energy |
|---|---|
| C[C@]1(O)[SiH2]OC[C@@H]1S | 0.0 |
| C=C(S)C(C)(O)[SiH2]O | 2.3 |
| CO[SiH2]C(C)(O)C=S | 10.5 |
| CC(=O)[SiH2]OC[CH-][SH2+] | 64.9 |

---

| isomer | energy |
|---|---|
| C=C[C@H]1CN[C@@H](SCN)C1 | 0.0 |
| C=CCCC(N=C)SCN | 12.2 |
| C=CCC/C=N/C[NH2+]C[S-] | 31.7 |